Computed activation energies (gas phase, electronic energies; relative to separate molecules; closed-shell steps only; from a machine-learned potential)

Reactant: C#CSCPO.C[C@@]12NS[C@@H]1N2
Product: C[C@@]12NS[C@@H]1N2C[C]SCPO
Barrier: 224 ± 9 kJ/mol

Reactant: BC(C=C)(CCC)CC(C)=N
Product: BC1(CCC)CCN=C(C)C1
Barrier: 377 ± 3 kJ/mol

Reactant: CS/C(P)=C\F.O=C1SSOC=C2CN12
Product: CSC(=P)[C@@H](F)[C@H]1OSSC(=O)N2C[C@H]12
Barrier: 116 ± 4 kJ/mol

Reactant: CS/C(P)=C\F.O=C1SSOC=C2CN12
Product: CSC(=P)[C@@H](F)[C@@]12COSSC(=O)N1C2
Barrier: 116 ± 4 kJ/mol

Reactant: CC(=O)C(C)=C=C(O)CO
Product: CC(=O)/C(C)=C\C1(O)CO1
Barrier: 164 ± 2 kJ/mol

Reactant: CC(=O)C(C)=C=C(O)CO
Product: C=C=O.CC#CC(O)CO
Barrier: 309 ± 2 kJ/mol

Reactant: CC(=O)C(C)=C=C(O)CO
Product: C.CC(=O)C#CC(=O)CO
Barrier: 370 ± 2 kJ/mol

Reactant: CC(=O)C(C)=C=C(O)CO
Product: CC(=O)C(C)=C=C=O.CO
Barrier: 442 ± 2 kJ/mol

Reactant: C1C2=C1C2.C1N[C@@H]2O[C@H]12
Product: C1N[C@H]2O[C@@H]1[C@]13C[C@]21C3
Barrier: 170 ± 3 kJ/mol

Reactant: CONC(C)=O.[CH2-][S+](C)C
Product: CONC(C)([O-])C[S+](C)C
Barrier: 51 ± 3 kJ/mol

Reactant: CONC(C)=O.[CH2-][S+](C)C
Product: CO/N=C(/C)[O-].C[S+](C)C
Barrier: 59 ± 3 kJ/mol

Reactant: CONC(C)=O.[CH2-][S+](C)C
Product: CC(=N)[O-].COC[S+](C)C
Barrier: 138 ± 3 kJ/mol

Reactant: C#COC#CO.CC1=CCC1C
Product: C#COC(=C=O)[C@@]1(C)CC[C@@H]1C
Barrier: 50 ± 2 kJ/mol

Reactant: C#COC#CO.CC1=CCC1C
Product: C#COC(=C=O)[C@@H]1C[C@@H](C)[C@H]1C
Barrier: 54 ± 2 kJ/mol

Reactant: C#COC#CO.CC1=CCC1C
Product: C#CO[C@@]1(C=O)[C@@H]2C[C@@H](C)[C@@]21C
Barrier: 232 ± 2 kJ/mol

Reactant: C/C=C(\N)N(CC)CF
Product: C=C.CC/C(N)=N/CF
Barrier: 211 ± 3 kJ/mol

Reactant: C/C=C(\N)N(CC)CF
Product: C/C=C(\[NH-])[NH+](CC)CF
Barrier: 215 ± 3 kJ/mol

Reactant: FC1(/C=C2\CC2=S)CN1
Product: C=[NH+]/C(F)=C/C1=C([S-])C1
Barrier: 145 ± 3 kJ/mol

Reactant: FC1(/C=C2\CC2=S)CN1
Product: C=[NH+]/C(F)=C\C1=C([S-])C1
Barrier: 162 ± 9 kJ/mol

Reactant: FC1(/C=C2\CC2=S)CN1
Product: FC1(/C=C2C=C\2[S-])C[NH2+]1
Barrier: 168 ± 3 kJ/mol

Reactant: FC1(/C=C2\CC2=S)CN1
Product: F.S=C1C/C1=C\C1=NC1
Barrier: 244 ± 3 kJ/mol

Reactant: FC1(/C=C2\CC2=S)CN1
Product: NC/C(F)=C/C1=CC1=S
Barrier: 257 ± 3 kJ/mol

Reactant: CC1=C/C(=C\Cl)NS1
Product: Cc1cc(CCl)ns1
Barrier: 194 ± 2 kJ/mol

Reactant: CC1=C/C(=C\Cl)NS1
Product: CC(=S)/C=C1\NC1Cl
Barrier: 209 ± 2 kJ/mol

Reactant: CC1=C/C(=C\Cl)NS1
Product: CC(=S)[C@@H]1C(=N)[C@H]1Cl
Barrier: 215 ± 9 kJ/mol

Reactant: CC1=C/C(=C\Cl)NS1
Product: CC1=S=N/C(=C/Cl)C1
Barrier: 269 ± 2 kJ/mol

Reactant: CC1=C/C(=C\Cl)NS1
Product: Cl/C=C1/NS[C@@H]2C[C@H]12
Barrier: 328 ± 9 kJ/mol

Reactant: CC1=C/C(=C\Cl)NS1
Product: CC1=CC(Cl)=CNS1
Barrier: 383 ± 2 kJ/mol

Reactant: C=C(CC)C(C)(C)OCS
Product: C=C(CC)C(C)(C)O.C=S
Barrier: 162 ± 3 kJ/mol

Reactant: C=C(CC)C(C)(C)OCS
Product: CCC(C)=C(C)C.O=CS
Barrier: 183 ± 3 kJ/mol

Reactant: C=C(CC)C(C)(C)OCS
Product: C=O.CCC(CS)=C(C)C
Barrier: 217 ± 3 kJ/mol

Reactant: C=C(CC)C(C)(C)OCS
Product: C=C(C)C(=C)CC.OCS
Barrier: 258 ± 3 kJ/mol

Reactant: C=C(CC)C(C)(C)OCS
Product: C=C(CC)C(C)(C)S.C=O
Barrier: 296 ± 3 kJ/mol

Reactant: NN[C@@H](F)O[C@H](F)CO
Product: F.N/N=C\OC(F)CO
Barrier: 192 ± 3 kJ/mol

Reactant: NN[C@@H](F)O[C@H](F)CO
Product: N/N=C/F.OCC(O)F
Barrier: 288 ± 3 kJ/mol